Lowest calculated barriers found (electronic energies, gas phase; reactants and products apart)

From C=C(F)C1(C)C=C1C
* C=C=C/C(C)=C(\C)F, activation energy 35.0 ± 0.7 kcal/mol, energy change -20.7 ± 0.6 kcal/mol
* C[C@]12[C@@H]3C[C@@]1(F)[C@@]32C, activation energy 56.0 ± 0.6 kcal/mol, energy change 14.8 ± 0.6 kcal/mol
* C=C=CC(C)C(=C)F, activation energy 60.2 ± 2.1 kcal/mol, energy change -14.2 ± 0.6 kcal/mol
* C#CC1(C)C=C1C.F, activation energy 71.4 ± 0.6 kcal/mol, energy change 26.9 ± 0.6 kcal/mol  (loss of hydrogen fluoride)

---

From CC(=O)C/C(C)=N\N
* C[C@@]1(O)C[C@]1(C)N=N, activation energy 34.5 ± 0.6 kcal/mol, energy change 27.5 ± 0.6 kcal/mol
* C=C(O)C/C(C)=N\N, activation energy 69.3 ± 0.6 kcal/mol, energy change 10.6 ± 0.6 kcal/mol  ([1,3] hydrogen shift)
* CC(=O)CC(C)N=N, activation energy 78.0 ± 0.6 kcal/mol, energy change 8.1 ± 0.6 kcal/mol  ([1,3] hydrogen shift)

---

From CSC(=O)CCl.OC1C/C1=C\Cl
* CS/C(=C/Cl)O[C@@]1(CCl)C[C@@H]1O, activation energy 41.1 ± 0.8 kcal/mol, energy change -9.0 ± 0.8 kcal/mol  (addition)
* CS[C@@](O)(CCl)[C@@H](Cl)C1=C[C@@H]1O, activation energy 49.8 ± 0.8 kcal/mol, energy change 4.4 ± 0.8 kcal/mol  (addition)
* CS[C@@](O)(CCl)[C@@H](Cl)C1=C(O)C1, activation energy 52.2 ± 0.8 kcal/mol, energy change 3.6 ± 0.8 kcal/mol  (addition)